Loss of acetaldehyde: 6 computed examples (gas phase, electronic energies; products apart; closed-shell steps only; ±0.7 kcal/mol)

barrier, reaction energy in kcal/mol
- C/C=C(\C)[C@](C)(F)[C@@H](C)O → C/C=C(\C)C(C)F.CC=O: 93.4, 16.9
- CCOC(C=O)(CC)CCBr → CC/C(=C/O)CCBr.CC=O: 56.2, 12.0
- C#CC#CC1(OCC)CO1 → C#CC=C=C1CO1.CC=O: 56.2, 22.4
- CCOC(=S)N=C(C)C → CC(C)N=C=S.CC=O: 53.1, 6.2
- C=COC(N)CC → CC=O.CCC=N: 35.5, 7.0
- CCON=C=C(CO)OC → CC=O.COC(C#N)CO: 16.4, -51.0